Computed reactions and their energies (gas phase, electronic energies; reactants and products apart; ±0.6 kcal/mol)

reaction, reaction energy (kcal/mol)
N#CC1(F)NCC1=O>>F.N#CC1=NCC1=O  9
N#CC1(F)NCC1=O>>C=C=O.N#CC(=N)F  8
N#CC1(F)NCC1=O>>C=[NH+]/C([O-])=C(\F)C#N  14
N#CC1(F)NCC1=O>>O=C1CN=C1F.[C-]#[NH+]  32
N#CC1(F)NCC1=O>>N=C=C(F)NC=C=O  34
N#CC1(F)NCC1=O>>N#C[C@@]1(F)N2C[C@@]21O  28
Br.NCc1ccc(C(F)(F)F)cc1>>NC[C@]1(Br)C=C[C@H](C(F)(F)F)C=C1  10
Br.NCc1ccc(C(F)(F)F)cc1>>NCC1=CCC(C(F)(F)F)=CC1Br  10
Br.NCc1ccc(C(F)(F)F)cc1>>NCC1=CC=C(C(F)(F)F)CC1Br  8
Br.NCc1ccc(C(F)(F)F)cc1>>NCC1=C[C@@H](Br)[C@H](C(F)(F)F)C=C1  12
Br.NCc1ccc(C(F)(F)F)cc1>>NCC1=CCC(Br)(C(F)(F)F)C=C1  13